Calculated barriers (electronic energies, gas phase; relative to separate molecules; machine-learned potential, ±0.8 kcal/mol)

From CC(=O)OC1=CC(=O)C=CC1=O.Oc1ccccc1

| product | barrier (kcal/mol) | kind |
|---|---|---|
| CC(=O)O[C@]12C(=O)C=CC(=O)[C@H]1[C@@]1(O)C=C[C@@H]2C=C1 | 25.4 | [4+2] cycloaddition |